Computed reactions, easiest found (electronic energies, gas phase; reactants and products apart; closed-shell steps only; machine-learned potential, ±3 kJ/mol)

reactant: C=C(C(C)N)N1C=C(C)CC1
product: CC1=CN([C@]2(C)N[C@H]2C)CC1
barrier: 261 kJ/mol
reaction energy: 43 kJ/mol

reactant: C=C(C(C)N)N1C=C(C)CC1
product: C=CN1C=C(C)CC1.CC=N
barrier: 423 kJ/mol
reaction energy: 82 kJ/mol

reactant: NC(N)(P)S.OC1=COCC1
product: NC(N)(P)SC1(O)CCOC1
barrier: 171 kJ/mol
reaction energy: -112 kJ/mol

reactant: NC(N)(P)S.OC1=COCC1
product: N[C@](P)(S)N[C@H]1OCC[C@@H]1O
barrier: 241 kJ/mol
reaction energy: -92 kJ/mol

reactant: NC(N)(P)S.OC1=COCC1
product: NC(N)(P)SC1=COCC1.O
barrier: 298 kJ/mol
reaction energy: -63 kJ/mol

reactant: ClC12C=C1C2.S=C=C=CCl
product: S=C=C1[C@H](Cl)[C@@]12C=C(Cl)C2
barrier: -7 kJ/mol
reaction energy: -268 kJ/mol

reactant: ClC12C=C1C2.S=C=C=CCl
product: ClC=C=C1SC12C=C(Cl)C2
barrier: -5 kJ/mol
reaction energy: -260 kJ/mol

reactant: N=NC(S)(CO)CF
product: NN1SC1(CO)CF
barrier: 133 kJ/mol
reaction energy: 51 kJ/mol

reactant: N=NC(S)(CO)CF
product: N=[NH+]C([S-])(CO)CF
barrier: 144 kJ/mol
reaction energy: 71 kJ/mol

reactant: N=NC(S)(CO)CF
product: N=N.OCC(=S)CF
barrier: 397 kJ/mol
reaction energy: 85 kJ/mol